Calculated reactions, lowest barriers found (gas phase, electronic energies; reactants and products apart; closed-shell steps only; machine-learned potential)

From C=COC.COCCOO

| product | barrier (kJ/mol) | reaction energy (kJ/mol) | kind |
|---|---|---|---|
| COCCOOC(C)OC | 169 ± 2 | -102 ± 2 | addition |
| COCCOOCCOC | 266 ± 2 | -53 ± 2 | addition |
| COC(CCCOO)OC | 344 ± 2 | -121 ± 2 |  |

From C=COC.CS(=O)COO

| product | barrier (kJ/mol) | reaction energy (kJ/mol) | kind |
|---|---|---|---|
| C=O.COC(CO)OSC | 86 ± 3 | -264 ± 3 |  |
| [CH2-][S+](COO)OC(C)OC | 217 ± 3 | 35 ± 3 | addition |

From C=COC.OCCCOO

| product | barrier (kJ/mol) | reaction energy (kJ/mol) | kind |
|---|---|---|---|
| COC(C)OOCCCO | 173 ± 2 | -96 ± 2 | addition |
| COCCOOCCCO | 268 ± 2 | -51 ± 2 | addition |
| COCCOCCCOO | 283 ± 2 | -39 ± 2 | addition |

From C=COC.COO

| product | barrier (kJ/mol) | reaction energy (kJ/mol) | kind |
|---|---|---|---|
| COOC(C)OC | 155 ± 1 | -100 ± 1 | addition |
| COCCOOC | 222 ± 2 | -55 ± 1 | addition |

From C=COC.C[Si](C)(C)COO

| product | barrier (kJ/mol) | reaction energy (kJ/mol) | kind |
|---|---|---|---|
| COC(C)OOC[Si](C)(C)C | 170 ± 3 | -103 ± 3 | addition |
| COCCOOC[Si](C)(C)C | 232 ± 4 | -56 ± 3 | addition |

From CN.OOCC1CCC1

| product | barrier (kJ/mol) | reaction energy (kJ/mol) | kind |
|---|---|---|---|
| C[NH2+][O-].OCC1CCC1 | 162 ± 3 | -21 ± 3 |  |